Computed activation energies (electronic energies, gas phase; relative to separate molecules; from a machine-learned potential, ±0.7 kcal/mol)

BrCC1C(=[S:1])[CH2:2]1.C=[C:3]=[CH:4]O>>C=[CH:3][C@H:4](O)[S:1]C1=[CH:2][C@H]1CBr
broken C2–H5; formed S1–C4, H5–C3
activation energy 33.2 kcal/mol

C=C=C[OH:3].S=[C:1]1C(CBr)[CH2:2]1>>C=C=C[O:3][C:1](=S)C(CBr)[CH3:2]
broken C1–C2, O3–H4; formed C1–O3, C2–H4
activation energy 51.5 kcal/mol